[3,3] sigmatropic shift, calculated (gas phase, electronic energies; closed-shell steps only; machine-learned potential)

barrier, reaction energy in kJ/mol
C=CN(C)C1=C(C)CN1N>>C/N=C\C[NH2+]N1[C-]=C(C)C1  436 ± 3  326 ± 3
N#CSCC=O>>C=CON=C=S  272 ± 2  220 ± 2
CC(Cl)(C#N)OC(=O)F>>CC(Cl)=C=NOC(=O)F  274 ± 3  239 ± 3
CC#COC(O)(/N=C\S)OC>>CO/C(O)=N\C(S)C(C)=C=O  61 ± 3  -157 ± 3
CC1(N=C=C(F)Br)C=CC1>>CC1=C[C@@H]([C@@](F)(Br)C#N)C1  82 ± 3  -170 ± 3
S=C1N=C=CO1>>C#CN1SC1=O  162 ± 9  -30 ± 9